Calculated reactions, lowest barriers found (gas phase, no zero-point energy; reactants and products apart)

{
 "reactant": "C[Si]1(O)CCCS1",
 "reactions_kcal_mol": [
  {
   "product": "C[Si]1([O-])CCC[SH+]1",
   "reaction_energy": 42.3,
   "barrier": 49.1,
   "error": 0.5,
   "type": "[1,3] hydrogen shift"
  },
  {
   "product": "C.O=[Si]1CCCS1",
   "reaction_energy": 37.1,
   "barrier": 65.4,
   "error": 0.5,
   "type": "loss of methane"
  },
  {
   "product": "CCCS[Si](C)=O",
   "reaction_energy": 32.0,
   "barrier": 68.3,
   "error": 0.5
  },
  {
   "product": "C=CC[Si](C)(O)S",
   "reaction_energy": 14.6,
   "barrier": 73.4,
   "error": 0.5
  },
  {
   "product": "C=[Si](O)CCCS",
   "reaction_energy": 66.4,
   "barrier": 75.1,
   "error": 0.5
  }
 ]
}

{
 "reactant": "C=CNC(C)N.O=C1OCCO1",
 "reactions_kcal_mol": [
  {
   "product": "CC(N)/N=C/CC1(O)OCCO1",
   "reaction_energy": -3.7,
   "barrier": 27.8,
   "error": 0.8,
   "type": "addition"
  }
 ]
}

{
 "reactant": "O[C@H]1CO[C@H]2O[C@H]2C1",
 "reactions_kcal_mol": [
  {
   "product": "O[C@H]1C[C@@H]2CO[C@H]1O2",
   "reaction_energy": -13.5,
   "barrier": 42.5,
   "error": 0.3
  },
  {
   "product": "O=C1COCC(O)C1",
   "reaction_energy": -16.7,
   "barrier": 46.5,
   "error": 0.3
  },
  {
   "product": "O=C[C@H]1C[C@@H](O)CO1",
   "reaction_energy": -10.8,
   "barrier": 59.8,
   "error": 2.0
  },
  {
   "product": "O[C@H]1C=C[C@@H](O)CO1",
   "reaction_energy": -9.6,
   "barrier": 63.3,
   "error": 0.3
  },
  {
   "product": "O=C1CCC(O)CO1",
   "reaction_energy": -32.1,
   "barrier": 70.2,
   "error": 2.0
  },
  {
   "product": "O=C[C@@H]1C[C@@H](O)CO1",
   "reaction_energy": -10.5,
   "barrier": 70.7,
   "error": 0.3
  },
  {
   "product": "C=C(O)C[C@@H]1O[C@@H]1O",
   "reaction_energy": 6.2,
   "barrier": 86.2,
   "error": 0.3
  },
  {
   "product": "C[C@@H]1O[C@@H]1OCC=O",
   "reaction_energy": 13.6,
   "barrier": 93.3,
   "error": 0.4
  }
 ]
}

{
 "reactant": "[C-]#[N+]C(=O)N=S",
 "reactions_kcal_mol": [
  {
   "product": "[O+]#CN=C=N[S-]",
   "reaction_energy": -27.8,
   "barrier": 37.8,
   "error": 2.0,
   "type": "[1,3] shift of a group"
  }
 ]
}